Lowest calculated barriers found (electronic energies, gas phase; products apart; closed-shell steps only; ±3 kJ/mol)

Reactions of CC1(C(N)=S)CC1
1. CC1(C(=N)S)CC1; ΔE 54 kJ/mol, barrier 168 kJ/mol  ([1,3] hydrogen shift)
2. CCC1(C)SC1=N; ΔE 36 kJ/mol, barrier 249 kJ/mol

* * *

Reactions of C[C@]12OC[C@H](O1)O[C@@]2(C)F
1. C=C1O[C@@H]2CO[C@@]1(C)O2.F; ΔE 88 kJ/mol, barrier 255 kJ/mol  (loss of hydrogen fluoride)
2. C[C@@]1(O)OC=CO[C@@]1(C)F; ΔE 10 kJ/mol, barrier 255 kJ/mol
3. C=C(F)[C@@]1(C)OC[C@@H](O)O1; ΔE 59 kJ/mol, barrier 287 kJ/mol
4. C=C1O[C@@H](CO)O[C@@]1(C)F; ΔE 37 kJ/mol, barrier 296 kJ/mol
5. C=O.C[C-]1[O+]=COC1(C)F; ΔE 310 kJ/mol, barrier 306 kJ/mol  (retro-cycloaddition)
6. CC1(C)O[C@H]2CO[C@]1(F)O2; ΔE 16 kJ/mol, barrier 428 kJ/mol

* * *

Reactions of CSC[C@H](Br)[C@H](C)S
1. Br.CS/C=C/C(C)S; ΔE 86 kJ/mol, barrier 212 kJ/mol  (loss of hydrogen bromide)
2. Br.CSC/C=C(\C)S; ΔE 80 kJ/mol, barrier 239 kJ/mol  (loss of hydrogen bromide)
3. Br.CS/C=C\C(C)S; ΔE 87 kJ/mol, barrier 244 kJ/mol  (loss of hydrogen bromide)
4. C/C=C(/Br)CSC.S; ΔE 93 kJ/mol, barrier 306 kJ/mol  (loss of hydrogen sulfide)
5. C=CC(Br)CSC.S; ΔE 97 kJ/mol, barrier 310 kJ/mol  (loss of hydrogen sulfide)
6. CS[C@@H](C)[C@@H](Br)CS; ΔE 7 kJ/mol, barrier 357 kJ/mol

* * *

Reactions of CO[C@](C)(N)[C@@](C)(O)F
1. COC(C)(N)C(C)=O.F; ΔE 51 kJ/mol, barrier 189 kJ/mol  (loss of hydrogen fluoride)
2. C=C(O)C(C)(N)OC.F; ΔE 97 kJ/mol, barrier 207 kJ/mol  (loss of hydrogen fluoride)
3. CC(=N)C(C)(O)F.CO; ΔE 67 kJ/mol, barrier 243 kJ/mol  (loss of methanol)
4. C=C(N)C(C)(O)F.CO; ΔE 86 kJ/mol, barrier 277 kJ/mol  (loss of methanol)
5. C=C(F)C(C)(N)OC.O; ΔE 118 kJ/mol, barrier 333 kJ/mol  (loss of water)
6. C.COC(C)(N)C(=O)F; ΔE 40 kJ/mol, barrier 372 kJ/mol  (loss of methane)